Computed reactions, easiest found (gas phase, no zero-point energy; reactants and products apart; closed-shell steps only)

**C#CCC=O.SN1CCCN1**
→ C#CCC(O)SN1CCCN1: barrier 142 ± 3 kJ/mol   ΔE -78 ± 3 kJ/mol  (addition)

---

**C=C[SiH](C)S**
→ C=C.C[SiH]=S: barrier 207 ± 1 kJ/mol   ΔE 112 ± 2 kJ/mol  (loss of ethylene)
→ C=C[Si](C)=S.[H][H]: barrier 214 ± 1 kJ/mol   ΔE 110 ± 2 kJ/mol  (loss of hydrogen)
→ C.C=C[SiH]=S: barrier 227 ± 1 kJ/mol   ΔE 94 ± 1 kJ/mol  (loss of methane)
→ C[C@@H]1S[Si@@H]1C: barrier 239 ± 2 kJ/mol   ΔE 19 ± 1 kJ/mol
→ C=C[SiH]=C.S: barrier 327 ± 2 kJ/mol   ΔE 287 ± 2 kJ/mol  (loss of hydrogen sulfide)
→ C[SiH]1C=C1.S: barrier 353 ± 1 kJ/mol   ΔE 251 ± 1 kJ/mol  (loss of hydrogen sulfide)

---

**CCC[C@@H]1N(CC)[C@]1(C)O**
→ CCCC(NCC)C(C)=O: barrier 160 ± 3 kJ/mol   ΔE -77 ± 3 kJ/mol
→ CCC[CH-]/[N+](CC)=C(\C)O: barrier 196 ± 3 kJ/mol   ΔE 127 ± 3 kJ/mol  (ring opening)
→ C=C(O)C(CCC)NCC: barrier 280 ± 3 kJ/mol   ΔE -22 ± 3 kJ/mol
→ CC/C=C\C(C)(O)NCC: barrier 298 ± 3 kJ/mol   ΔE -28 ± 3 kJ/mol
→ C.CCCC1C(=O)N1CC: barrier 384 ± 3 kJ/mol   ΔE 65 ± 3 kJ/mol  (loss of methane)

---

**CCBOC.[SiH3]CN1CC1**
→ C.CCBO[SiH2]CN1CC1: barrier 302 ± 3 kJ/mol   ΔE -191 ± 3 kJ/mol

---

**O=CC12CC(=N1)SCCO2**
→ C=C1N=C(C=O)OCCS1: barrier 88 ± 3 kJ/mol   ΔE -146 ± 3 kJ/mol  (ring opening)
→ C=COC1(C=O)CC(=S)N1: barrier 141 ± 3 kJ/mol   ΔE -104 ± 3 kJ/mol
→ C=C(C=O)OCCSC#N: barrier 143 ± 3 kJ/mol   ΔE -134 ± 3 kJ/mol
→ OC1N=C2C=C1OCCS2: barrier 244 ± 3 kJ/mol   ΔE 126 ± 3 kJ/mol

---

**BC(=C)C(Cl)CBr**
→ BCl.C=C=CCBr: barrier 132 ± 2 kJ/mol   ΔE 54 ± 2 kJ/mol
→ Cl[C@@H]1CC[C@H]1BBr: barrier 189 ± 2 kJ/mol   ΔE -111 ± 2 kJ/mol
→ C=C(BBr)C(C)Cl: barrier 223 ± 2 kJ/mol   ΔE -144 ± 2 kJ/mol
→ BC(=C)C(=C)Cl.Br: barrier 271 ± 2 kJ/mol   ΔE 78 ± 2 kJ/mol  (loss of hydrogen bromide)